Calculated reaction energies (electronic energies, gas phase; reactants and products apart; closed-shell steps only)

product, reaction energy (kJ/mol)

**C[BH-](C)[S+]1CC1S(C)=O**
CB(C)SC(C)S(C)=O	-183 ± 3
C[BH-](C)[S+]1C[C-]1[S+](C)O	144 ± 3
[CH2-][S+](O)C1C[S+]1[BH-](C)C	133 ± 3
C[BH-](C)[S+]1[CH-]C1[S+](C)O	273 ± 3


**O=C1CC=C(Br)C(=S)C1=O**
O=C1C=CC(Br)=C(S)C1=O	-49 ± 3
O=C1CC2SC(=C2Br)C1=O	168 ± 3
O=C1C(=S)C(Br)=CC=C1O	-40 ± 3
O=C1C=CC(Br)=C([S-])C1=[OH+]	33 ± 9
O=C1C[C@H]2O[C@@]13SC3=C2Br	213 ± 3


**CNCCC(O)C(C)C**
C=CC(O)C(C)C.CN	76 ± 3
CNC/C=C/C(C)C.O	54 ± 3
CNC/C=C\C(C)C.O	63 ± 3
CNCCC=C(C)C.O	49 ± 3
CC(C)C=O.CCNC	54 ± 3


**CCOC(=C/Br)/C(C)=N/C**
CCOC1=C(C)N(C)C1Br	45 ± 3
CCOC1(CBr)C/C1=N\C	84 ± 3
CC[OH+]C(=[C-]/Br)/C(C)=N/C	308 ± 3


**N=C=C(CN)C(O)F**
F.N=C=C(C=O)CN	14 ± 2
NC#CCN.O=CF	84 ± 2
F.N#C/C(=C/O)CN	-39 ± 2
N#C/C(=C\F)CN.O	-21 ± 2
C=N.NC#CC(O)F	156 ± 2
N=C=CCN.O=CF	35 ± 2
N#C[C@H](CN)[C@H](O)F	-122 ± 2
NC[C@]1([C@@H](O)F)C=N1	57 ± 2
C=N.N=C=CC(O)F	96 ± 2


**CC1=CC12CS2.O=CC(F)CF**
C[C@]1(O/C=C(/F)CF)C[C@@]12CS2	-112 ± 4


**CC=C=C(C#CN=O)C(=O)S**
C/C=C1/C(=C=[N+]=O)/C1=C(\[O-])S	-19 ± 3
Cc1cc(C#CN=O)c(S)o1	-112 ± 3


**C/C=C1\OS1.O=C=C(N=O)N1C=NO1**
C[C@H]1[N+](/C=N\[O-])=C(N=O)C(=O)[C@@]12OS2	-268 ± 9